Calculated reactions, lowest barriers found (gas phase, no zero-point energy; products apart)

**COC(C)(C)PC**
  CO.CP=C(C)C   barrier 54.3 ± 0.5 kcal/mol, reaction energy 14.2 ± 0.5 kcal/mol  (loss of methanol)
  C=C(C)PC.CO   barrier 66.8 ± 0.5 kcal/mol, reaction energy 16.4 ± 0.5 kcal/mol  (loss of methanol)
  C=O.CPC(C)C   barrier 83.0 ± 2.1 kcal/mol, reaction energy 10.5 ± 0.5 kcal/mol  (loss of formaldehyde)
  C.CP1OC1(C)C   barrier 83.7 ± 2.1 kcal/mol, reaction energy -2.1 ± 0.5 kcal/mol  (loss of methane)
  C.CO/C(C)=P\C   barrier 94.0 ± 0.5 kcal/mol, reaction energy 16.8 ± 0.5 kcal/mol  (loss of methane)

---

**C[C@H]1CS[C@](F)(CF)O1**
  CC1CS/C(=C\F)O1.F   barrier 50.1 ± 0.6 kcal/mol, reaction energy 20.1 ± 0.6 kcal/mol  (loss of hydrogen fluoride)
  CC1CS/C(=C/F)O1.F   barrier 52.6 ± 0.6 kcal/mol, reaction energy 20.7 ± 0.6 kcal/mol  (loss of hydrogen fluoride)
  C=CCSC(O)(F)CF   barrier 66.7 ± 0.6 kcal/mol, reaction energy 15.2 ± 0.6 kcal/mol
  CCC=S.O=C(F)CF   barrier 73.3 ± 0.6 kcal/mol, reaction energy 17.9 ± 0.7 kcal/mol
  CC(O)CS/C(F)=C\F   barrier 84.0 ± 0.6 kcal/mol, reaction energy 23.3 ± 0.6 kcal/mol

---

**C/C=C\C=C(\O)N(C)Br**
  C/N=C(O)/C=C\C(C)Br   barrier 16.1 ± 2.1 kcal/mol, reaction energy -31.7 ± 0.6 kcal/mol  ([1,5] shift of a group)
  C/N=C(O)/C=C/C(C)Br   barrier 20.5 ± 2.1 kcal/mol, reaction energy -33.3 ± 0.6 kcal/mol  ([1,5] shift of a group)